Easiest reactions found, calculated (gas phase, electronic energies; products apart; closed-shell steps only)

Reactions of NC(=O)C#CC(=O)C#CCCl
  NC1=C=C2C(=O)C2=C(CCl)O1   activation energy 57.7 ± 0.8 kcal/mol   ΔE = 49.1 ± 0.8 kcal/mol
  C#CC(=O)C#CCCl.N=C=O   activation energy 72.1 ± 0.8 kcal/mol   ΔE = 14.5 ± 0.8 kcal/mol  (loss of isocyanic acid)
  N=C1O/C1=C\C(=O)C#CCCl   activation energy 82.0 ± 0.8 kcal/mol   ΔE = 25.4 ± 0.8 kcal/mol
  O=c1c#cc(=O)[nH]c(CCl)c1   activation energy 96.0 ± 2.1 kcal/mol   ΔE = -17.0 ± 0.8 kcal/mol
  [NH2+]=C1OC2=C([O-])C3=C1C23CCl   activation energy 103.5 ± 0.8 kcal/mol   ΔE = 72.4 ± 0.8 kcal/mol

Reactions of CN1SCN1SN
  C/N=[S+]/C[N-]SN   activation energy 24.3 ± 2.1 kcal/mol   ΔE = 12.8 ± 2.1 kcal/mol  (ring opening)
  CN1SCN=S1N   activation energy 25.5 ± 2.1 kcal/mol   ΔE = -15.2 ± 0.5 kcal/mol  ([1,2] shift of a group)
  C=[N+](SN)N(C)[S-]   activation energy 39.0 ± 2.1 kcal/mol   ΔE = 15.2 ± 0.5 kcal/mol  (ring opening)
  C/N=N/SN.C=S   activation energy 39.2 ± 2.1 kcal/mol   ΔE = 4.8 ± 0.5 kcal/mol  (retro-[2+2] cycloaddition)